[3,3] sigmatropic shift: 12 computed examples (electronic energies, gas phase; closed-shell steps only; ±3 kJ/mol)

(reaction energy, barrier; kJ/mol)
- CC(O)(C=O)N=C=C=O → C/C(O)=C/OC(=O)C#N: -178, 50
- C#CN(SC(=C)Cl)C(N)=O → NC(=O)N=C=CCC(=S)Cl: -115, 81
- C=C1NNC2=CC2S1 → N=C1C[C@H]2C(=N)[C@H]2S1: -228, 96
- CC(=O)SSC#CNN → CC(=S)OC(=C=S)NN: +37, 133
- C=C1CN(C(=C)C)N1C → C=C1CCC(C)=NN1C: -158, 169
- C=N[C@H](CC)[C@@H](N)/C=C\C → CC/C=N/CC(C)/C=C\N: -30, 180
- C=CCCc1cccc(N)c1 → C=CCC1C=CC(N)=CC1=C: +121, 205
- C#CCCc1cccc(OC(F)(F)F)c1 → C=C=CC1C=CC(OC(F)(F)F)=CC1=C: +123, 216
- [N-]=[N+]=NC(=O)c1cccc(CO)c1 → [N-]=[N+]=NC1C(=C=O)C=CC=C1CO: +200, 234
- Cc1cccc(C(=O)N=[N+]=[N-])c1 → CC1=CC=CC(=C=O)C1N=[N+]=[N-]: +197, 238
- CC/C=C/SC(=S)SNC=O → CC/C=C/SC(=S)SOC=N: +87, 238
- N#CCCc1cccc(C(F)F)c1 → C=C=NC1C=CC(C(F)F)=CC1=C: +257, 295